Calculated relative energies of isomers, kJ/mol (gas phase, electronic energies; best shapes found; machine-learned potential, ±2 kJ/mol)

isomer,energy
C=C/C=C/C(O)(CN)CO,0
C=CC[C@@H]1OC[C@@]1(O)CN,50
C=CC[C@@H]1NC[C@@]1(O)CO,54

isomer,energy
C/C(=C/N)CCBr,0
C=CC(C)(Br)CN,17
C=C(CN)C(C)Br,19
CC(/C=C/Br)CN,31
C[C@@]1(CN)C[C@H]1Br,55
C[C@]1(Br)C[C@@H]1CN,56
CC1(CCBr)CN1,59

isomer,energy
N#CCc1ccc(C(=O)O)s1,0
C=C1C=CC(C#N)(C(=O)O)S1,107
O=C(O)c1ccc(C2C=N2)s1,169
N#CCC(=S)C=C=CC(=O)O,196

isomer,energy
C[C@@H](N)[C@@]1(C)NN1C,0
C[N-]/[NH+]=C(/C)C(C)N,36
C[C-](N)C1(C)[NH2+]N1C,329

isomer,energy
COC(O)(C#N)C(C)=O,0
COC(C)(O)C(=O)C#N,17
CC1(C(O)(O)C#N)CO1,56
CO[C@@]1(C)O[C@]1(O)C#N,79

isomer,energy
NCC1[SiH2]CN1CCl,0
N=CCN(C[SiH3])CCl,16
N/C=C/N(C[SiH3])CCl,16
NC/C=[N+](\[CH-][SiH3])CCl,138
[NH3+]/C=[C-]/N(C[SiH3])CCl,262